[4+2] cycloaddition: 25 computed examples (gas phase, no zero-point energy; relative to separate molecules; closed-shell steps only; ±0.8 kcal/mol)

(reaction energy, barrier; kcal/mol)
C=C(C)/C=C\C(=O)OC.C=COC>>C=C(C)[C@H]1C=C(OC)O[C@H](OC)C1  -16  35
C=C/C=C/OC.COC(=O)/C=C\C#N>>C=C[C@H]1[C@H](OC)OC(OC)=C[C@H]1C#N  -13  29
C=P.COC(=O)/C=C/C1CC1>>COC1=CC(C2CC2)PCO1  -7  25
C=CO.COC(=O)/C=C\Br>>COC1=C[C@H](Br)[C@H](O)CO1  -17  40
C=CC(=C)C.COC(=O)/C=C/C(C)=O>>C=C[C@]1(C)COC(OC)=C[C@H]1C(C)=O  -2  40
COC(=O)/C=C/C=O.c1ccncc1>>COC1=C[C@H](C=O)[C@H]2C=CC=N[C@H]2O1  21  51
C1=CCC=C1.COC(=O)/C=C\SC>>COC(=O)[C@H]1[C@@H](SC)[C@@H]2C=C[C@H]1C2  -24  18
C#N.COC(=O)/C=C\C(=O)O>>COC(=O)C1C=C(O)OC=N1  1  39
C=P.CC#C/C=C/C(=O)OC>>COC(=O)C1C=C=C(C)CP1  -25  13
C1=C[C@@H]2C[C@H]1N2.C=NC(=O)O>>OC1=NC[C@H]2[C@@H](O1)[C@H]1C[C@@H]2N1  -42  17
C=C/C=C/C(=O)OC.C=CC=C>>C=C[C@H]1CC=CC[C@@H]1C(=O)OC  -38  21
C#N.COC(=O)/C=C/S>>COC1=CC(S)N=CO1  4  39
C=CN(C)C.COC(=O)/C=C\CC#N>>COC1=C[C@H](CC#N)[C@@H](N(C)C)CO1  -5  39
COC(=O)/C=C\CF.Oc1ccccc1>>CO[C@]1(/C=C\CF)O[C@@H]2C=C[C@@]1(O)C=C2  44  61
O=C(F)/N=C\F.S=c1ocno1>>FC1=N[C@H](F)N2OC(=S)O[C@H]2O1  0  19
C=P.COC(=O)/C=C/C#N>>COC(=O)C1C=C=NPC1  -3  22
COC(=O)/C=C\S.c1ccoc1>>COC1=C[C@H](S)[C@@H]2C=CO[C@@H]2O1  10  47
C=CC(=O)OC.O=CO>>COC1=CCOC(O)O1  17  38
C=COC.COC(=O)/C=C/c1ccco1>>COC(=O)[C@H]1C=C2OC=C[C@H]2C[C@H]1OC  -17  32
C=CC/C=C/C(=O)OC.c1ccncc1>>C=CC[C@H]1[C@H](C(=O)OC)[C@@H]2C=C[C@H]1N=C2  -3  29
C=C([SiH3])C#N.SC=C=CCl>>[SiH3]C1=C=N/C(=C/S)C(Cl)C1  -7  37
COC(=O)/C=C\Cl.c1ccncc1>>COC(=O)[C@H]1[C@@H](Cl)[C@@H]2C=C[C@H]1N=C2  -4  32
COC(=O)/C=C\CF.c1ccncc1>>COC(=O)[C@H]1[C@@H]2C=C[C@@H](N=C2)[C@H]1CF  -4  28
C=C/C=C/OC.COC(=O)/C=C\C#N>>CO/C=C/[C@H]1CN=C=C[C@@H]1C(=O)OC  19  46
C=CO.COC(=O)/C=C\CO>>COC1=C[C@H](CO)[C@@H](O)CO1  -7  38